Loss of water, calculated barrier and reaction energy (gas phase, electronic energies; products apart; closed-shell steps only; ±0.5 kcal/mol)

(barrier, reaction energy; kcal/mol)
- OCC(O)CC(F)F → C=C(O)CC(F)F.O: 76, 8
- CC(=O)[C@@H](O)[C@@H](C)O → C=CC(O)C(C)=O.O: 73, 18
- OCC(O)Cc1ccc(Cl)cc1 → O.O/C=C/Cc1ccc(Cl)cc1: 76, 13
- OCC(O)CBr → O.OC/C=C/Br: 74, 19
- OCC(O)CF → O.OC/C=C/F: 77, 16
- C#CC[C@@H](O)[C@H](O)[Si](C)(C)C → C#CC/C=C(/O)[Si](C)(C)C.O: 73, 12
- OCC(O)COC(F)(F)F → O.OC/C=C/OC(F)(F)F: 77, 16
- CN(C)[C@@H](O)[C@@H](O)CB(O)O → CN(C)/C=C(\O)CB(O)O.O: 62, 20
- OCC(O)CO → O.OCC1CO1: 74, 26
- C[C@H](O)[C@@H](C)O → C=CC(C)O.O: 69, 17